[1,4] hydrogen shift, calculated (gas phase, electronic energies; closed-shell steps only; from a machine-learned potential)

reaction energy, barrier in kJ/mol
CCC(N)(F)C(=C=S)SS → CCC(N)(F)C(C=S)=S=S: 13 ± 3, 133 ± 9
CCC#CC#CCSN=C=O → CCC#CC#C/C=[S+]\N=C\[O-]: 114 ± 3, 234 ± 3
CC/C=C1/CCOC(N)=C1O → CCCC1=C([O-])C(=[NH2+])OCC1: 4 ± 3, 173 ± 3
N/C(O)=C1/CCO1 → N=C(O)[C-]1CC[OH+]1: 218 ± 2, 264 ± 2
S=C=C1C=CC12CS2 → [S-]/C=C1\C=CC12C=[S+]2: 156 ± 9, 273 ± 9
NC1=NCNC1=O → N=C1[N-]C[NH+]=C1O: 156 ± 2, 157 ± 2
C=C1NC(=O)CS1 → Cc1[nH+]c([O-])cs1: 48 ± 2, 358 ± 2
[NH2+]=C1CCN=[B-]1P → N=C1CCNB1P: -132 ± 2, 296 ± 2
C=C1[SiH2][C@]2(F)[C@@H](Cl)C1=NN2S → C=C1[SiH2][C@]2(F)[C@@H](Cl)[C@H]1N=[N+]2[S-]: -164 ± 3, 297 ± 3